Calculated reactions (gas phase, no zero-point energy; relative to separate molecules; closed-shell steps only; from a machine-learned potential)

From C/C=N\C=C=S.PN=C=CS
* C/C=N\C=C(\[S-])[N+](P)=C=CS, activation energy 48 ± 3 kJ/mol
* C/C=N\C=C\SSC=C=NP, activation energy 96 ± 9 kJ/mol
From OC1(F)NC[O+]1[BH2-]/C(F)=C/CS
* O=C(F)NCOB/C(F)=C/CS.[H][H], activation energy 74 ± 4 kJ/mol
From C1=CCC=C1.C=CC(=O)OC
* COC(=O)[C@H]1C[C@@H]2C=C[C@H]1C2, activation energy 55 ± 2 kJ/mol
* COC(=O)C(C)C1C=CC=C1, activation energy 115 ± 2 kJ/mol
* COC(=O)CCC1C=CC=C1, activation energy 121 ± 2 kJ/mol
* C=CC(O)(OC)C1C=CC=C1, activation energy 158 ± 2 kJ/mol
* C=CC(=O)[C@H]1C=C[C@@H](OC)C1, activation energy 244 ± 2 kJ/mol
* C=CC(=O)OCC1C=CCC1, activation energy 255 ± 2 kJ/mol
From CCO.COC(=O)/C=C/CC(=O)O
* CCOC(CC(=O)O)CC(=O)OC, activation energy 186 ± 2 kJ/mol
* CCOC(=O)/C=C/CC(=O)O.CO, activation energy 192 ± 2 kJ/mol
* COC(=O)CC(CCO)CC(=O)O, activation energy 330 ± 2 kJ/mol
From COC(=O)/C=C/c1ccco1.N
* COC(=O)CC(N)c1ccco1, activation energy 204 ± 4 kJ/mol
* COC(=O)C(N)Cc1ccco1, activation energy 239 ± 4 kJ/mol
* COC(=O)C(N)/C=C1/CC=CO1, activation energy 296 ± 4 kJ/mol
From NN(CO)CC=O
* NN1COC(O)C1, activation energy 158 ± 2 kJ/mol
* C=O.NNCC=O, activation energy 185 ± 2 kJ/mol
* C=CO.N=NCO, activation energy 221 ± 2 kJ/mol
* N.O=C/C=N/CO, activation energy 240 ± 2 kJ/mol
* C=CO.N/N=C/O, activation energy 258 ± 2 kJ/mol
* [NH3+]N([CH-]O)CC=O, activation energy 313 ± 2 kJ/mol
From NN(F)C(=O)N(C=S)CCCl
* C=CCl.[F-].[NH2+]=NC(=O)/N=C/S, activation energy 258 ± 3 kJ/mol
* N#[N+]C(=O)N(CS)CCCl.[F-], activation energy 290 ± 3 kJ/mol
* O=C1N(CCCl)CSNN1F, activation energy 327 ± 4 kJ/mol
From COC(C)(CCl)C(=S)C#N
* C/C(CCl)=C(/S)C#N.C=O, activation energy 152 ± 3 kJ/mol
* COC(C)(Cl)CC(=S)C#N, activation energy 250 ± 3 kJ/mol
* C=C(CCl)OC.N=C=C=S, activation energy 285 ± 3 kJ/mol
* CC1(CCl)OCC(=N)C1=S, activation energy 290 ± 9 kJ/mol
* CO/C(C)=C\Cl.N=C=C=S, activation energy 309 ± 3 kJ/mol